Substituent effects on [R]C=O with hydroxylamine (addition), calculated (gas phase, electronic energies; relative to separate molecules; lowest routes found; from a machine-learned potential)

R = methoxy: COC=O.NO → COC(O)ON

| R | barrier (kcal/mol) | reaction energy (kcal/mol) |
|---|---|---|
| methoxy | 39.4 ± 0.4 | -2.5 ± 0.4 |
| dihydroxyboryl | 39.5 ± 0.5 | -10.0 ± 0.5 |
| difluoromethyl | 32.1 ± 0.5 | -19.0 ± 0.5 |
| aminomethyl | 33.7 ± 0.4 | -15.9 ± 0.4 |
| phenyl | 36.0 ± 0.7 | -10.7 ± 0.7 |
| hydroxy | 37.8 ± 0.4 | -3.6 ± 0.3 |
| trifluoromethyl | 31.0 ± 0.6 | -20.0 ± 0.6 |
| acetyl | 33.4 ± 0.5 | -18.8 ± 0.5 |
| allyl | 33.5 ± 0.5 | -16.4 ± 0.5 |
| H | 33.4 ± 0.3 | -18.6 ± 0.3 |
| 4-aminophenyl | 36.4 ± 0.8 | -8.9 ± 0.8 |